Retro-[2+1] cycloaddition, calculated barrier and reaction energy (gas phase, electronic energies; products apart; ±0.5 kcal/mol)

barrier, reaction energy in kcal/mol
C=NN1OC1N(F)C=C=O>>C=[N+]=[N-].O=C=CN(F)C=O  5.0  -28.4
NOC1NC1=O>>N=CON.[C-]#[O+]  31.4  -25.9
CN1C(=O)C1P>>C/N=C/P.[C-]#[O+]  32.7  -13.7
C[C@@H](S)[C@@]1(C)C(=O)C1(C)C>>CC(C)=C(C)C(C)S.[C-]#[O+]  38.0  -18.0
C=N[Si]1(CC)CO1>>C=O.C=[N+]=[Si-]CC  48.6  +47.7